Computed reactions, easiest found (gas phase, electronic energies; products apart; closed-shell steps only; from a machine-learned potential)

product, barrier, reaction energy (kcal/mol)

**CCC1=C(S)SCC1**
CCC1=C([S-])[SH+]CC1	47.4 ± 0.6	+35.7 ± 0.6
CCC1CCSC1=S	49.0 ± 0.6	-8.4 ± 0.6
CCC1(C(=S)S)CC1	62.9 ± 2.1	+17.2 ± 0.6
C.C=C1CCSC1=S	63.5 ± 0.6	+11.0 ± 0.6
C/C=C(/CC)C(=S)S	73.1 ± 0.6	+11.4 ± 0.6
C=CC(CC)C(=S)S	74.9 ± 0.7	+14.5 ± 0.6
CCC1=CCSC1=S.[H][H]	76.4 ± 0.6	+19.1 ± 0.6

* * *

**O=C=C=C(F)OCCl**
O=C(F)C#COCCl	52.0 ± 0.6	+7.4 ± 0.6
C=O.O=C(Cl)C#CF	57.2 ± 0.6	+38.4 ± 0.6
O=CC#CF.O=CCl	66.0 ± 0.6	+34.3 ± 0.6
FCCl.O=C=C=C=O	69.5 ± 0.6	-10.9 ± 0.6

* * *

**Nc1con(N)c1=S**
N/C(C=O)=C(\[S-])N=[NH2+]	8.6 ± 0.6	-25.1 ± 0.6

* * *

**OC1CN(O)C=C=C(F)O1**
O=CCN(O)/C=C\C(=O)F	34.3 ± 0.7	-46.9 ± 0.7
O=CCN(O)C=C=C(O)F	45.5 ± 0.7	-4.2 ± 0.7
O=C(F)/C=C/N(O)/C=C\O	46.0 ± 0.7	-43.4 ± 0.7
O[C@H]1CN2O[C@@H]2C=C(F)O1	65.8 ± 0.7	-19.6 ± 0.7
O.OC1CN2[C]C2=C(F)O1	74.0 ± 2.1	+27.4 ± 0.7

* * *

**C1=C2O[SiH2]CC12**
[C]1C=CC[SiH2]O1	19.5 ± 0.4	-4.5 ± 0.4
O=C=CC1C[SiH2]1	35.7 ± 0.4	-4.8 ± 0.4
C1[SiH-][O+]=C2CC12	45.6 ± 0.4	+19.4 ± 2.1
C=C1C=C[SiH2]O1	54.1 ± 0.4	-59.8 ± 0.4

* * *

**CN(C)C(CF)CCCl**
C=C(CCCl)N(C)C.F	63.7 ± 0.7	+5.1 ± 0.6
CN(C)C(CCl)CCF	115.6 ± 0.7	-0.1 ± 0.6